Computed activation energies (gas phase, no zero-point energy; ±1.5 kJ/mol)

{
 "reactant": "CC(C)(O)OC=C(O)O",
 "reactions_kj_mol": [
  {
   "product": "CC(C)=O.O=CC(O)O",
   "barrier": 172,
   "type": "loss of acetone"
  },
  {
   "product": "CC(C)=O.OC=C(O)O",
   "barrier": 196,
   "type": "loss of acetone"
  },
  {
   "product": "CC(C)(O)OCC(=O)O",
   "barrier": 211,
   "type": "[1,3] hydrogen shift"
  },
  {
   "product": "CC(C)(O)OC=C=O.O",
   "barrier": 211,
   "type": "loss of water"
  },
  {
   "product": "C=C(C)O.O=CC(O)O",
   "barrier": 228
  }
 ]
}